Loss of ammonia, calculated (gas phase, electronic energies; products apart, ions in contact; closed-shell steps only; ±2 kJ/mol)

reaction energy in kJ/mol
CC1(N)CCNC=N1>>CC1=NC=NCC1.N  68
C=C=C(NN)C(C)=O>>C#CC(=N)C(C)=O.N  -18
CC([NH3+])CCl>>CC1C[Cl+]1.N  197
C/C(Br)=C(\CO)CNN>>C/C(Br)=C(/C=N)CO.N  -45
CCC(Cl)=C=CC(C)N>>C=CC=C=C(Cl)CC.N  60